Calculated start, saddle point and product (electronic energies, gas phase; ±0.5 kcal/mol)

O=C1CC2(C1)CC2O → C=C1CC1O.C=C=O (retro-[2+2] cycloaddition)

Start (Å)
O -2.8 -0.8 1.3
C -1.8 -0.5 0.8
C -1.5 0.2 -0.5
C 0.0 -0.1 -0.2
C -0.3 -0.8 1.1
C 1.1 -0.4 -1.1
C 1.1 0.9 -0.3
O 1.9 1.0 0.8
H -1.8 1.2 -0.6
H -1.8 -0.3 -1.4
H -0.1 -1.9 1.1
H 0.0 -0.4 2.0
H 1.0 -0.3 -2.2
H 1.8 -1.1 -0.8
H 0.9 1.8 -0.8
H 2.8 1.2 0.5

Saddle point (Å), 61 kcal/mol above the start
O -1.8 -1.8 0.5
C -1.2 -0.8 0.8
C -1.5 0.6 -0.2
C -0.2 0.3 -0.6
C -0.3 -0.5 1.8
C 0.6 -0.5 -1.5
C 1.2 0.7 -0.7
O 2.1 0.4 0.3
H -1.7 1.5 0.4
H -2.3 0.3 -0.8
H -0.1 -1.1 2.6
H -0.0 0.6 1.9
H 0.5 -0.3 -2.6
H 1.0 -1.4 -1.2
H 1.4 1.7 -1.2
H 3.0 0.4 -0.1

Product (Å), +32 kcal/mol from the start
O -2.0 -2.2 0.7
C -1.0 -1.8 1.3
C -1.6 1.0 -0.5
C -0.3 0.8 -0.9
C -0.0 -1.4 2.0
C 0.6 -0.1 -1.6
C 1.1 1.2 -0.8
O 1.7 1.1 0.4
H -1.8 1.9 0.1
H -2.4 0.3 -0.8
H 0.3 -2.0 2.9
H 0.5 -0.5 1.7
H 0.7 -0.2 -2.6
H 0.9 -1.1 -1.1
H 1.4 2.0 -1.5
H 2.6 0.9 0.2

Bond lengths, start to saddle to product (Å; atoms in order): C2–C3 1.53, 1.78, 3.38; C4–C5 1.53, 2.49, 3.63